Loss of formaldehyde: 8 computed examples (electronic energies, gas phase; products apart; closed-shell steps only; from a machine-learned potential, ±0.6 kcal/mol)

(barrier, reaction energy; kcal/mol)
C=C/N=N/C(=C/C)N(N)OC | C=C/N=N/C(CC)=N\N.C=O | 23 | -30
O=C1CCCC1CO | C=O.OC1=CCCC1 | 41 | 33
COC1CCCC1=O | C=O.OC1=CCCC1 | 60 | 20
C/C=C(\CC)N(N)CO | C=O.CCC(CC)=NN | 34 | 9
CC(C)=C=NCCO | C=NC=C(C)C.C=O | 51 | 12
C=CC(F)=C=C(C)OC | C=CC(F)C#CC.C=O | 57 | 19
C=C1N(C)C=CC1(C)OC | C=O.Cc1ccn(C)c1C | 38 | -8
COC(=O)C1CCCC1=O | C=O.O=C1CCCC1[C]O | 106 | 85